Calculated barriers (gas phase, no zero-point energy; relative to separate molecules; machine-learned potential)

**C=P.c1coc(C2CO2)c1**

| product | barrier (kJ/mol) |
|---|---|
| C1=C[C@]2([C@@H]3CO3)O[C@H]1CP2 | 35 ± 3 |
| C1=C[C@]2([C@H]3CO3)CP[C@H]1O2 | 36 ± 3 |
| C1=C[C@]2([C@@H]3CO3)CP[C@H]1O2 | 42 ± 3 |
| c1coc(C2COPC2)c1 | 123 ± 9 |
| CPC1C=CO/C1=C1/CO1 | 133 ± 3 |
| CPC1C=CO/C1=C1\CO1 | 143 ± 3 |
| C=P[C@H]1CC=C([C@H]2CO2)O1 | 144 ± 3 |
| C=P[C@]1([C@H]2CO2)CC=CO1 | 145 ± 3 |
| C=P[C@]1([C@@H]2CO2)C=CCO1 | 150 ± 3 |
| PCC1C=CO/C1=C1\CO1 | 156 ± 3 |
| C=P[C@]1([C@@H]2CO2)CC=CO1 | 171 ± 3 |
| c1coc(C2CCPO2)c1 | 247 ± 9 |

---

**C#CC=S.CC(Br)CON**

| product | barrier (kJ/mol) |
|---|---|
| CC(Br)CO[NH2+]C=C=C[S-] | 77 ± 3 |
| C#C[CH-][SH+]C(C)(Br)CON | 204 ± 9 |
| NOCC(Br)CC=C=CS | 255 ± 3 |

---

**NC1C=C=N/C1=N/O**

| product | barrier (kJ/mol) |
|---|---|
| C#C[N-]/C(C=[NH2+])=N/O | 59 ± 9 |
| N#C[C@H]1/C(=N\O)[C@H]1N | 122 ± 9 |